Computed reactions, easiest found (gas phase, no zero-point energy; reactants and products apart; from a machine-learned potential, ±0.6 kcal/mol)

Reactant: C/C=C(\C)CC(N)S
Product: C/C=C(\C)CC([NH3+])[S-]
Reaction energy: +21 kcal/mol
Barrier: 35 kcal/mol

Reactant: C/C=C(\C)CC(N)S
Product: C=C(C)CC.NC=S
Reaction energy: +7 kcal/mol
Barrier: 39 kcal/mol

Reactant: C/C=C(\C)CC(N)S
Product: C/C=C(\C)CC=N.S
Reaction energy: +16 kcal/mol
Barrier: 39 kcal/mol

Reactant: C/C=C(\C)CC(N)S
Product: C/C=C(C)/C=C/N.S
Reaction energy: +14 kcal/mol
Barrier: 48 kcal/mol

Reactant: C/C=C(\C)CC(N)S
Product: CC=C(C)C.NC=S
Reaction energy: +6 kcal/mol
Barrier: 73 kcal/mol

Reactant: C/C=C(\C)CC(N)S
Product: C[C@@H]1C[C@H](S)N[C@H]1C
Reaction energy: -12 kcal/mol
Barrier: 78 kcal/mol

Reactant: C/C=C(\C)CC(N)S
Product: C[C@@H]1C[C@@H](S)N[C@H]1C
Reaction energy: -11 kcal/mol
Barrier: 80 kcal/mol

---

Reactant: C/C=N/C=N/O.C=NC(S)CO
Product: C[C@@H]1N=CN(O)CN1[C@@H](S)CO
Reaction energy: -25 kcal/mol
Barrier: 12 kcal/mol

Reactant: C/C=N/C=N/O.C=NC(S)CO
Product: C[C@@H]1N=CN(O)CN1[C@H](S)CO
Reaction energy: -19 kcal/mol
Barrier: 18 kcal/mol

Reactant: C/C=N/C=N/O.C=NC(S)CO
Product: C[C@@H](/C=N/[C@H](S)CO)/N=C\NO
Reaction energy: -21 kcal/mol
Barrier: 37 kcal/mol

---

Reactant: NC1C[SiH2]CSC1
Product: C=CCSC[SiH2]N
Reaction energy: +3 kcal/mol
Barrier: 49 kcal/mol

Reactant: NC1C[SiH2]CSC1
Product: C1=CSC[SiH2]C1.N
Reaction energy: +15 kcal/mol
Barrier: 66 kcal/mol

Reactant: NC1C[SiH2]CSC1
Product: NCC1C[SiH2]CS1
Reaction energy: +3 kcal/mol
Barrier: 70 kcal/mol

Reactant: NC1C[SiH2]CSC1
Product: CSC[SiH2]/C=C\N
Reaction energy: +14 kcal/mol
Barrier: 87 kcal/mol

Reactant: NC1C[SiH2]CSC1
Product: C[SiH2]CSCC=N
Reaction energy: +14 kcal/mol
Barrier: 99 kcal/mol

Reactant: NC1C[SiH2]CSC1
Product: CSC[SiH2]CC=N
Reaction energy: +14 kcal/mol
Barrier: 104 kcal/mol